Substituent effects on [R]C=CC with hydrogen bromide (addition), calculated (gas phase, electronic energies; relative to separate molecules; lowest routes found)

R = benzyl: Br.C/C=C/Cc1ccccc1 → CCC(Br)Cc1ccccc1

barrier, kcal/mol
Br.C#CC/C=C/C → C#CCC(Br)CC: 33.1 ± 0.5
Br.C=CC → CCCBr: 36.9 ± 0.3
Br.C/C=C/C=O → CCC(Br)C=O: 40.3 ± 0.4
Br.C=C(C)/C=C/C → C=C(C)C(Br)CC: 30.0 ± 0.6
Br.C/C=C/P(C)C → CCC(Br)P(C)C: 21.2 ± 0.5
Br.C/C=C/CC → CCC(Br)CC: 29.6 ± 0.4
Br.C/C=C/Cc1ccccc1 → CCC(Br)Cc1ccccc1: 29.2 ± 0.8
Br.C/C=C/S(C)=O → CCC(Br)S(C)=O: 39.7 ± 2.1